Lowest calculated barriers found (electronic energies, gas phase; products apart, ions in contact)

reaction, barrier, reaction energy (kJ/mol)
CC(=[OH+])CC1CO1>>C=CCO.CC#[O+]  127 ± 1  38 ± 1
CC(=[OH+])CC1CO1>>CC1=[O+]CC(O)C1  144 ± 1  -91 ± 1
CC(=[OH+])CC1CO1>>C=C(O)CC1C[OH+]1  313 ± 2  58 ± 1
CC/N=C/N(OC)C(C)N>>C=O.CCN/C=N/C(C)N  163 ± 3  -92 ± 3
CC/N=C/N(OC)C(C)N>>CCN=C=NC(C)N.CO  282 ± 3  -77 ± 3
CC/N=C/N(OC)C(C)N>>C=CN(/C=N/CC)OC.N  302 ± 3  75 ± 3